Calculated reactions (gas phase, no zero-point energy; relative to separate molecules; closed-shell steps only; machine-learned potential)

product, barrier (kcal/mol)

C#CC(=S)OCC=C
C#CC(=O)SCC=C	30.4 ± 0.6
C1=CCC2COC=1S2	50.9 ± 0.6
C=CC1OC(=S)C1=C	53.8 ± 2.1
C#CC(=O)S.C=C=C	57.2 ± 0.6

---

C=CCNCl.NC(F)OC=O
N[C@H](F)O[C@@H](O)C/C=C\NCl	41.3 ± 0.8

---

CB(C)O[C@H](C)[C@@H](N)C(C)C
C=CC(N)C(C)C.CB(C)O	68.1 ± 0.8

---

C=N/C(OCC)=C(\C)CC
C=C.C=NC(=O)C(C)CC	43.8 ± 0.7
C=N[C-](/[O+]=C\C)C(C)CC	65.7 ± 0.8
C=NC(=O)C(C)(CC)CC	71.0 ± 0.7

---

CS/C=C/PSC
C=S.CSCC=P	46.7 ± 0.5
CSC/C=P/SC	48.2 ± 0.5

---

CCC1(C)CC(=C=N)C1=N
CCC(C)(C#N)CC#CN	36.5 ± 0.7
C=C(C#[NH+])/C([NH-])=C(/C)CC	51.3 ± 2.1
C=C(CC)CC(=C=N)C=N	72.0 ± 2.1
CCC(C)(C#N)CC=C=N	79.3 ± 0.7

---

O=C(F)ON1NO1
N1=NO1.O=C(O)F	12.9 ± 0.5
N=[N+]([O-])OC(=O)F	34.2 ± 2.1
N=NOOC(=O)F	39.4 ± 0.6
O=NNOC(=O)F	40.3 ± 0.6

---

C=C[C@](C)(F)[C@]1(F)CO1
C/C(F)=C/CCC(=O)F	52.2 ± 0.6
C=CC(C)(F)CC(=O)F	63.4 ± 2.1
C=CC(=C)C1(F)CO1.F	64.0 ± 0.6
C=CC(C)(F)C(=O)CF	66.8 ± 0.6
C=C[C@](C)(F)[C@H](F)C=O	67.2 ± 2.1
C[C@]1(F)[C@H]2COC[C@]21F	70.1 ± 2.1
C=C=C(C)C1(F)CO1.F	74.8 ± 0.6

---

CCC(=N)SN.N#CN=N
N#C[N-][NH2+]CCC(=N)SN	38.1 ± 0.7

---

C[C@H](O)S[C@@H](N)[SiH3]
CC(O)S.N=C[SiH3]	45.9 ± 0.5
CC=O.NC([SiH3])S	50.6 ± 0.5

---

C=COC(=O)F.CNCN(C)N
C=COC(O)(F)NN(C)CNC	31.2 ± 0.8
CNCN(C)NCCOC(=O)F	50.9 ± 0.8

---

CC12SCN1CN2N
C=[N+]1CN(N)C1(C)[S-]	26.9 ± 0.6
C=NN.CC1=NCS1	42.3 ± 2.1
C=C1SCNCN1N	75.0 ± 0.6